Calculated reaction path (gas phase, electronic energies; ±3 kJ/mol)

N=NC(Cl)NC([O-])=C=[NH2+] → NC1=C([O-])NC(Cl)N=[NH+]1 (ring closure (ring of 6))

14
reactant, positions in Å
N -1.0 1.2 -1.0
N -0.8 0.4 -1.9
C -0.5 -1.0 -1.4
Cl 1.0 -1.5 -2.2
N -0.6 -1.2 -0.0
C 0.1 -0.5 1.0
C 1.1 0.5 0.5
N 1.4 1.2 1.6
O -0.2 -0.8 2.1
H -1.1 2.1 -1.5
H -1.3 -1.6 -1.9
H -1.3 -1.9 0.3
H 2.1 1.9 1.6
H 0.9 1.0 2.5

14
transition state, 6 kJ/mol above the reactant
N -0.5 1.2 -0.9
N -0.7 0.4 -1.8
C -0.5 -1.0 -1.4
Cl 1.0 -1.4 -2.2
N -0.6 -1.2 -0.1
C 0.1 -0.6 0.9
C 1.0 0.6 0.6
N 1.1 1.4 1.6
O 0.0 -1.1 2.1
H -0.6 2.2 -1.2
H -1.3 -1.6 -2.0
H -1.1 -2.1 0.2
H 1.7 2.1 1.6
H 0.6 1.2 2.5

14
product, -216 kJ/mol relative to the reactant
N -0.2 1.1 -0.7
N -0.7 0.4 -1.7
C -0.6 -0.9 -1.4
Cl 1.2 -1.5 -1.9
N -0.8 -1.3 -0.1
C -0.2 -0.6 0.9
C 0.2 0.7 0.5
N 0.8 1.6 1.4
O -0.0 -1.0 2.1
H -0.1 2.1 -0.8
H -1.1 -1.5 -2.1
H -1.0 -2.3 0.1
H 1.7 1.9 1.1
H 0.8 1.2 2.3

Changing bonds at start, saddle and product (Å; atoms numbered as listed): N1–C7 2.70, 2.17, 1.32